Calculated reactions and barriers (electronic energies, gas phase; products apart; machine-learned potential)

reactant: C/C(=[C:1](\C)F)[N:2](O)[CH2:3][NH2:4]
product: C/C([CH:1](C)F)=[N:2]\O.[CH2:3]=[NH:4]
bonds: broken N2–C3, N4–H5; formed C1–H5
barrier: 43.8 ± 0.6 kcal/mol
reaction energy: 5.0 ± 0.6 kcal/mol

reactant: C/C(=[C:1](\C)F)[N:2](O)[CH2:3][NH2:4]
product: C/C([CH:1](C)F)=[N:2]/O.[CH2:3]=[NH:4]
bonds: broken N2–C3, N4–H5; formed C1–H5
barrier: 46.0 ± 0.6 kcal/mol
reaction energy: 5.4 ± 0.6 kcal/mol

reactant: C/C(F)=C(\C)[N:1]([OH:2])[CH2:3]N
product: C/C(F)=C(C)/[N:1]=[CH:3]\N.[OH2:2]
bonds: broken N1–O2, C3–H4; formed O2–H4
barrier: 61.4 ± 2.1 kcal/mol
reaction energy: -36.3 ± 0.6 kcal/mol

reactant: C/C(N(O)CN)=[C:2](\[CH3:1])[F:3]
product: CC(N(O)CN)=[C:2]=[CH2:1].[FH:3]
bonds: broken C1–H4, C2–F3; formed F3–H4
barrier: 72.8 ± 0.6 kcal/mol
reaction energy: 25.4 ± 0.6 kcal/mol